Calculated reactions (gas phase, no zero-point energy; closed-shell steps only; machine-learned potential)

From FC(F)(F)c1ccc(C2C=COC=C2)cc1

| product | barrier (kcal/mol) |
|---|---|
| C=C/C(=C\C=O)c1ccc(C(F)(F)F)cc1 | 101 ± 1 |

From CC(=O)CC1C=COC=C1

| product | barrier (kcal/mol) |
|---|---|
| C/C(O)=C\C1C=COC=C1 | 68 ± 1 |
| C=C(O)CC1C=COC=C1 | 69 ± 1 |
| C#C.CC(=O)C/C=C\C=O | 74 ± 1 |
| CC(=O)CC1=C[C@@H]2O[C@@H]2C1 | 78 ± 1 |
| CC1=C[C@@H]2C=COC[C@@H]2O1 | 80 ± 1 |
| C.O=C=CC1C=COC=C1 | 90 ± 1 |
| C=C/C(=C\C=O)CC(C)=O | 106 ± 1 |

From C1=CC(c2cccs2)C=CO1

| product | barrier (kcal/mol) |
|---|---|
| C#C.O=C/C=C/c1cccs1 | 70 ± 1 |
| C1=CC2/C=C\O/C=C\C=C\1S2 | 100 ± 2 |
| C=C/C(=C\C=O)c1cccs1 | 100 ± 1 |
| C=C=CC(=S)C1C=COC=C1 | 108 ± 1 |

From O=CC1C=COC=C1

| product | barrier (kcal/mol) |
|---|---|
| O=C[C@@]12C=CO[C@@H]1C2 | 66 ± 2 |
| OC=C1C=COC=C1 | 69 ± 1 |
| O=CC1C=CC=CO1 | 70 ± 1 |
| C#C.O=C/C=C/C=O | 72 ± 1 |
| C#C.O=C/C=C\C=O | 77 ± 1 |
| C#CC(C=O)CC=O | 106 ± 1 |

From CSC1CC[C+](C)C1

| product | barrier (kcal/mol) |
|---|---|
| C=C1CCC([SH+]C)C1 | 7 ± 1 |
| CC1CCC2C1[S+]2C | 7 ± 1 |
| C/[S+]=C1\CCC(C)C1 | 22 ± 1 |
| C=C(C)CC1C[S+]1C | 26 ± 1 |
| C[C@@]12C=[S+][C@@H](CC1)C2.[H][H] | 38 ± 1 |

From C[C+]1CCC(c2ccccc2)C1

| product | barrier (kcal/mol) |
|---|---|
| C[C@@]12CC[C@@H](C1)C1=C[CH+]C=C[C@H]12 | 12 ± 1 |
| C[C@H]1C[C@@H]2[C@H](C1)C21C=C[CH+]C=C1 | 32 ± 1 |
| C=C(C)C[C+](C)c1ccccc1 | 42 ± 1 |

From C[C+]1CCC(c2ccc(C#N)cc2)C1

| product | barrier (kcal/mol) |
|---|---|
| C[C@@]12CC[C@@H](C1)C1=C[CH+]C(C#N)=C[C@@H]12 | 9 ± 1 |

From C[C+]1CCC(CO)C1

| product | barrier (kcal/mol) |
|---|---|
| C[C@@H]1CC[C@@H](C=[OH+])C1 | 14 ± 1 |
| CC1CC[C+](CO)C1 | 29 ± 1 |
| C[C@@H]1C[CH+][C@@H](CO)C1 | 34 ± 1 |
| OCC1C[CH+]CCC1 | 38 ± 1 |
| OCC1CC[CH+]CC1 | 39 ± 1 |
| C[C+]1CCCC1CO | 48 ± 1 |

From CCC1CC[C+](C)C1

| product | barrier (kcal/mol) |
|---|---|
| CC[C@@H]1[CH+]CC[C@H]1C | 16 ± 1 |
| CC[C+]1CCC(C)C1 | 17 ± 1 |
| CC[C@@H]1[CH+]C[C@@H](C)C1 | 31 ± 1 |
| CCC1CC[CH+]CC1 | 34 ± 1 |
| CCC1CCC[C+]1C | 41 ± 1 |
| [CH2+][C@@]1(C)C[C@H]1CCC | 41 ± 1 |

From C[C+]1CCC(C(F)F)C1

| product | barrier (kcal/mol) |
|---|---|
| C[C@@H]1CC[C@@H]([C+](F)F)C1 | 27 ± 1 |
| C[C@@H]1C[CH+][C@H](C(F)F)C1 | 35 ± 1 |
| CC1CC[C+](C(F)F)C1 | 37 ± 1 |
| C[C+]1CCCC1C(F)F | 41 ± 1 |
| CC1=C[C+](CF)CC1.F | 52 ± 1 |

From C[C+]1CCC(C=O)C1

| product | barrier (kcal/mol) |
|---|---|
| C[C@@H]1CC[C@@H](C#[O+])C1 | 16 ± 1 |
| C[C@@H]1C[CH+][C@@H](C=O)C1 | 35 ± 1 |
| O=CC1CC[CH+]CC1 | 40 ± 1 |
| C[C@@]12CC[C@@H](C=[O+]1)C2 | 57 ± 1 |

From C[C+]1CCC(c2ccncc2)C1

| product | barrier (kcal/mol) |
|---|---|
| C[C@@H]1[CH+][C@H](c2ccncc2)CC1 | 18 ± 1 |
| CC1CC[C+](c2ccncc2)C1 | 25 ± 1 |